Easiest reactions found, calculated (gas phase, electronic energies; ±2 kJ/mol)

Reactions of C=C[C@H]1[C@@H](N)[C@H]1O
  C/C=C/C(N)C=O   reaction energy -77 kJ/mol; barrier 160 kJ/mol
  C/C=C/C(O)C=N   reaction energy -63 kJ/mol; barrier 182 kJ/mol
  N[C@@H]1[C@@H]2CCO[C@H]12   reaction energy -22 kJ/mol; barrier 331 kJ/mol